Computed reactions, easiest found (electronic energies, gas phase; machine-learned potential, ±0.09 eV)

**C=C/C=C(\CCC)N=O**
  C=CC1ON=C1CCC   barrier 1.47 eV, ΔE +0.10 eV
  CCC1CCC=C1N=O   barrier 4.08 eV, ΔE -0.50 eV